Computed reactions, easiest found (electronic energies, gas phase; products apart; from a machine-learned potential, ±0.5 kcal/mol)

reactant: CC(=O)OC(O)Cl
product: CC(=O)O.O=CCl
barrier: 17 kcal/mol
reaction energy: 5 kcal/mol

reactant: CC(=O)OC(O)Cl
product: CC(=O)OC=O.Cl
barrier: 30 kcal/mol
reaction energy: 7 kcal/mol

reactant: CC(=O)OC(O)Cl
product: CC(=O)Cl.O=CO
barrier: 31 kcal/mol
reaction energy: 4 kcal/mol

* * *

reactant: C[Si](C)(C)C(O)Cl
product: C[Si](C)(C)C=O.Cl
barrier: 36 kcal/mol
reaction energy: 16 kcal/mol

reactant: C[Si](C)(C)C(O)Cl
product: CC(O)[Si](C)(C)Cl
barrier: 44 kcal/mol
reaction energy: -28 kcal/mol

reactant: C[Si](C)(C)C(O)Cl
product: C.C[Si](C)(Cl)C=O
barrier: 48 kcal/mol
reaction energy: -11 kcal/mol

reactant: C[Si](C)(C)C(O)Cl
product: C[Si](C)(C)C(=O)Cl.[H][H]
barrier: 89 kcal/mol
reaction energy: 15 kcal/mol

reactant: C[Si](C)(C)C(O)Cl
product: C.C[Si](C)=C(O)Cl
barrier: 97 kcal/mol
reaction energy: 56 kcal/mol

* * *

reactant: CS(=O)C(O)Cl
product: CS(=O)C=O.Cl
barrier: 43 kcal/mol
reaction energy: 13 kcal/mol

reactant: CS(=O)C(O)Cl
product: CSO.O[C]Cl
barrier: 49 kcal/mol
reaction energy: 51 kcal/mol

reactant: CS(=O)C(O)Cl
product: [CH2-][S+](O)C(O)Cl
barrier: 51 kcal/mol
reaction energy: 28 kcal/mol

reactant: CS(=O)C(O)Cl
product: CC(O)S(=O)Cl
barrier: 53 kcal/mol
reaction energy: -9 kcal/mol